Calculated reactions (gas phase, no zero-point energy; closed-shell steps only; ±0.6 kcal/mol)

C/C(=N\CO)C(=N)CN
1. C=NC(=C)C(=N)CN.O; barrier 71.7 kcal/mol